Computed reactions, easiest found (electronic energies, gas phase; relative to separate molecules; ±0.8 kcal/mol)

{
 "reactant": "C=P.COc1ccc(CS(=O)(=O)Cl)cc1",
 "reactions_kcal_mol": [
  {
   "product": "COC1=CC(PC)/C(=C\\S(=O)(=O)Cl)C=C1",
   "barrier": 27.5,
   "reaction_energy": 0.0,
   "type": "addition"
  },
  {
   "product": "COc1ccc(C=S(=O)(Cl)OPC)cc1",
   "barrier": 36.4,
   "reaction_energy": 8.1,
   "type": "addition"
  },
  {
   "product": "COc1ccc(C=S(=O)(Cl)OCP)cc1",
   "barrier": 53.3,
   "reaction_energy": 30.9,
   "type": "addition"
  }
 ]
}

* * *

{
 "reactant": "C=P.NC(=O)CS(=O)(=O)Cl",
 "reactions_kcal_mol": [
  {
   "product": "CPOC(=N)CS(=O)(=O)Cl",
   "barrier": 21.6,
   "reaction_energy": -19.4,
   "type": "addition"
  },
  {
   "product": "CPO/C(N)=C\\S(=O)(=O)Cl",
   "barrier": 26.5,
   "reaction_energy": -13.8,
   "type": "addition"
  },
  {
   "product": "CPOS(=O)(Cl)=CC(N)=O",
   "barrier": 36.7,
   "reaction_energy": 4.9,
   "type": "addition"
  },
  {
   "product": "CPNC(=O)CS(=O)(=O)Cl",
   "barrier": 44.7,
   "reaction_energy": -32.2,
   "type": "addition"
  },
  {
   "product": "NC(=O)C=S(=O)(Cl)OCP",
   "barrier": 49.0,
   "reaction_energy": 26.1,
   "type": "addition"
  }
 ]
}

* * *

{
 "reactant": "C=P.COC(=O)CS(=O)(=O)Cl",
 "reactions_kcal_mol": [
  {
   "product": "CO/C(=C/S(=O)(=O)Cl)OPC",
   "barrier": 25.9,
   "reaction_energy": -11.8,
   "type": "addition"
  },
  {
   "product": "COC(=O)C=S(=O)(Cl)OPC",
   "barrier": 31.9,
   "reaction_energy": -0.4,
   "type": "addition"
  }
 ]
}